Computed barriers and reaction energies (gas phase, electronic energies; from a machine-learned potential, ±0.02 eV)

S/[N:2]=C/C=C\C=[CH2:1]>>S[N:2]1C=CC=C[CH2:1]1
formed C1–N2
barrier 0.94 eV   energy change -0.35 eV

S/N=[CH:2]/C=C\C=[CH2:1]>>SN=[C:2]=C/C=C\[CH3:1]
broken C2–H3; formed C1–H3
barrier 1.72 eV   energy change 0.46 eV

C=[CH:1]/C=C\C=[N:2]\S>>C=[C:1]=C/C=C\[NH:2]S
broken C1–H3; formed N2–H3
barrier 1.77 eV   energy change 0.80 eV

S/N=C/[CH:2]=C\C=[CH2:1]>>S/N=C/[CH:2]1C=C[CH2:1]1
formed C1–C2
barrier 2.20 eV   energy change 0.62 eV

C=C/C=[CH:1]\C=[N:2]\S>>C=CC=[C:1]=C[NH:2]S
broken C1–H3; formed N2–H3
barrier 3.10 eV   energy change 0.97 eV